Calculated reactions (gas phase, electronic energies; relative to the pair in contact)

**COC[Si](C)(C)C.[OH-]**
→ O.[CH2-][Si](C)(C)COC: Ea = 40 ± 2 kJ/mol
→ CO[CH-][Si](C)(C)C.O: Ea = 42 ± 2 kJ/mol

**COCC(C)=O.[OH-]**
→ CO/C=C(/C)[O-].O: Ea = 21 ± 1 kJ/mol
→ CC(=O)C[O-].CO: Ea = 116 ± 1 kJ/mol

**C#CCOC.[OH-]**
→ O.[CH-]=C=COC: Ea = 22 ± 1 kJ/mol
→ [CH-]=C(O)COC: Ea = 52 ± 1 kJ/mol
→ COCO.[C-]#C: Ea = 180 ± 1 kJ/mol

**COCc1ccc(C)cc1.[OH-]**
→ COCc1c[c-]c(C)cc1.O: Ea = 35 ± 2 kJ/mol
→ COCc1[c-]cc(C)cc1.O: Ea = 39 ± 2 kJ/mol
→ CO.Cc1ccc(C[O-])cc1: Ea = 109 ± 2 kJ/mol

**COCCF.[OH-]**
→ CO[CH-]CF.O: Ea = 40 ± 2 kJ/mol
→ COC[CH-]F.O: Ea = 50 ± 2 kJ/mol
→ COCCO.[F-]: Ea = 79 ± 2 kJ/mol

**COCCCl.C[S-]**
→ COCCSC.[Cl-]: Ea = 54 ± 2 kJ/mol
→ C=COC.CS.[Cl-]: Ea = 133 ± 2 kJ/mol

**C#CCCOC.C[S-]**
→ [CH-]=C(CCOC)SC: Ea = 53 ± 2 kJ/mol
→ COCC/[C-]=C\SC: Ea = 71 ± 2 kJ/mol

**C=[NH2+].COCN(C)C**
→ C=N.C=[N+](C)C.CO: Ea = 15 ± 2 kJ/mol